Easiest reactions found, calculated (electronic energies, gas phase; products apart; from a machine-learned potential, ±4 kJ/mol)

Reactant: C/N=C(/C[Si](C)(C)C)C(=O)OC
Product: C=N/C(C[Si](C)(C)C)=C(\O)OC
Reaction energy: 78 kJ/mol
Barrier: 199 kJ/mol

Reactant: C/N=C(/C[Si](C)(C)C)C(=O)OC
Product: CN/C(=C\[Si](C)(C)C)C(=O)OC
Reaction energy: 7 kJ/mol
Barrier: 247 kJ/mol

Reactant: C/N=C(/C[Si](C)(C)C)C(=O)OC
Product: C=NC(=C=O)C[Si](C)(C)C.CO
Reaction energy: 195 kJ/mol
Barrier: 282 kJ/mol